Isomers, calculated energies in kcal/mol (gas phase, electronic energies; best shapes found; machine-learned potential, ±0.6 kcal/mol)

O=C1NCC1c1ccc(Cl)cc1  0
OC1=NCC1c1ccc(Cl)cc1  16
O=CN1CC1c1ccc(Cl)cc1  19

C/N=C1/COCC1C  0
C=N/C(=C\C)COC  19
C=C/C(COC)=N\C  20
C=NC1(COC)CC1  30

O=C1CC([SiH3])N1  0
OC1=NC([SiH3])C1  14
O=CN1CC1[SiH3]  19
OC1=CC([SiH3])N1  30
C=C([O-])/[NH+]=C/[SiH3]  32
O=C1CC([SiH2-])[NH2+]1  60

C#CCCC(N=C=O)c1cccs1  0
C#CC[C@@H]1C(=O)N[C@@H]1c1cccs1  7
C#CC[C@@H]1C(O)=N[C@@H]1c1cccs1  23
C#CC[C@H]1[C@@H](c2cccs2)N1C=O  28
C1=CO[C@H]2N[C@H](c3cccs3)[C@@H]2C=1  68